Loss of chloride: 10 computed examples (gas phase, electronic energies; relative to the pair in contact; products in contact; from a machine-learned potential, ±0.7 kcal/mol)

reaction energy, barrier in kcal/mol
O=S(=O)(Cl)CCCl.[BH4-] → B.O=[SH](=O)CCCl.[Cl-]: -2.2, 11.8
O=S(=O)(Cl)CCCl.[BH4-] → B.CCS(=O)(=O)Cl.[Cl-]: -13.7, 21.5
O=S(=O)(Cl)CS.[Br-] → O=S=O.SCBr.[Cl-]: -4.2, 24.3
O=S(=O)(Cl)CBr.[C-]#N → N#CCBr.O=S=O.[Cl-]: -49.4, 20.2
CC(=O)NCS(=O)(=O)Cl.O=N[O-] → CC(=O)NCON=O.O=S=O.[Cl-]: -23.0, 21.4
C[Si](C)(C)CS(=O)(=O)Cl.[BH4-] → B.C[Si](C)(C)C[SH](=O)=O.[Cl-]: 0.7, 16.4
O=S(=O)(Cl)CCO.[CH2-]C#N → N#CCCCO.O=S=O.[Cl-]: -56.8, 17.1
CC(=O)CCS(=O)(=O)Cl.[BH4-] → B.CC(=O)CC[SH](=O)=O.[Cl-]: 1.5, 15.7
O=S(=O)(Cl)CCl.[BH4-] → B.O=[SH](=O)CCl.[Cl-]: 0.5, 12.0
CC#CCS(=O)(=O)Cl.[BH4-] → B.CC#CC[SH](=O)=O.[Cl-]: 0.7, 12.3